Computed reactions, easiest found (gas phase, electronic energies; reactants and products apart; closed-shell steps only; ±0.8 kcal/mol)

# C[C@H]1C=C(CN)N[C@H]2[C@H](S)[C@H]21
1. C[C@H]1C=C(CN)N[C@@H](C=S)C1; reaction energy -7 kcal/mol, activation energy 57 kcal/mol
2. CC1C=C(CN)NC/C1=C/S; reaction energy -7 kcal/mol, activation energy 69 kcal/mol
3. CC1C=C(CN)NC=C1CS; reaction energy -10 kcal/mol, activation energy 72 kcal/mol
4. C[C@H]1C=C(CN)N=C[C@H]1CS; reaction energy -7 kcal/mol, activation energy 83 kcal/mol

# C=C=C(O)Cl
1. C=CC(=O)Cl; reaction energy -37 kcal/mol, activation energy 43 kcal/mol
2. C=C=C=O.Cl; reaction energy +8 kcal/mol, activation energy 44 kcal/mol
3. OC#CCCl; reaction energy +6 kcal/mol, activation energy 56 kcal/mol
4. CC(Cl)=C=O; reaction energy -20 kcal/mol, activation energy 57 kcal/mol
5. C#CC(=O)Cl.[H][H]; reaction energy +20 kcal/mol, activation energy 68 kcal/mol
6. OCC#CCl; reaction energy +7 kcal/mol, activation energy 74 kcal/mol

# NC#CN=C=O.O=CC(=O)S
1. N=C=C(N=C=O)C(O)C(=O)S; reaction energy -35 kcal/mol, activation energy 11 kcal/mol
2. NC1=C=NC(=O)OC1C(=O)S; reaction energy -9 kcal/mol, activation energy 14 kcal/mol
3. N=C=C(N=C=O)C(O)(S)C=O; reaction energy -21 kcal/mol, activation energy 19 kcal/mol
4. N=C=CN=C=O.O=CC(=O)S; reaction energy -13 kcal/mol, activation energy 19 kcal/mol
5. NC=C=NC(=O)SC(=O)C=O; reaction energy -14 kcal/mol, activation energy 30 kcal/mol
6. NC1=C=NC(=O)C(S)(C=O)O1; reaction energy +11 kcal/mol, activation energy 33 kcal/mol